[R]C1C=CCC1 with formic acid (addition): computed barriers against R (electronic energies, gas phase; relative to separate molecules; lowest routes found)

R = propargyl: C#CCC1C=CCC1.O=CO → C#CC[C@@H]1CC[C@@H](OC=O)C1

| R | barrier (kcal/mol) | reaction energy (kcal/mol) |
|---|---|---|
| fluoro | 30.8 ± 0.6 | -16.4 ± 0.6 |
| hydroxy | 31.2 ± 0.4 | -16.1 ± 0.4 |
| formyl | 31.6 ± 0.4 | -16.0 ± 0.4 |
| H | 31.8 ± 0.3 | -15.7 ± 0.3 |
| bromo | 31.8 ± 0.6 | -14.4 ± 0.6 |
| 2-thienyl | 31.9 ± 0.9 | -14.8 ± 0.9 |
| hydroxymethyl | 32.3 ± 0.4 | -14.7 ± 0.4 |
| propargyl | 32.8 ± 0.5 | -16.2 ± 0.4 |
| carbamoyl | 33.2 ± 0.8 | -16.3 ± 0.8 |
| phenyl | 37.2 ± 0.6 | -15.2 ± 0.6 |